[R]CC(O)(OC)OC: computed barriers for 5 substituents R (gas phase, electronic energies; products apart; closed-shell steps only; lowest routes found; from a machine-learned potential)

R = fluoromethyl: COC(O)(CCF)OC → CCF.COC(=O)OC

| R | barrier (kcal/mol) | reaction energy (kcal/mol) |
|---|---|---|
| 2-hydroxyethyl | 77.8 ± 0.4 | -6.5 ± 0.4 |
| H | 75.7 ± 0.3 | -8.6 ± 0.3 |
| vinyl | 44.5 ± 0.4 | -7.1 ± 0.4 |
| fluoromethyl | 75.4 ± 0.6 | -7.0 ± 0.6 |
| tert-butyl | 76.2 ± 0.5 | -10.3 ± 0.5 |